Computed reactant, transition state and product (gas phase, electronic energies; machine-learned potential, ±0.6 kcal/mol)

CC(=O)C/C(CO)=N/O → C=C(CC(C)=O)N=O.O (loss of water)

18
reactant, positions in Å
C 0.21 0.04 0.94
C 0.27 1.53 0.75
N -0.01 -0.55 2.06
O -0.17 0.26 3.17
C 0.38 -0.86 -0.24
C -0.65 -0.63 -1.32
C -0.74 -1.68 -2.40
O -1.37 0.35 -1.31
O 1.17 2.09 1.72
H -0.74 1.93 0.88
H 0.60 1.76 -0.26
H 0.27 1.11 2.98
H 0.34 -1.90 0.09
H 1.36 -0.72 -0.70
H -1.32 -1.31 -3.23
H -1.22 -2.56 -1.98
H 0.26 -1.97 -2.73
H 1.13 3.04 1.64

18
transition state, 43 kcal/mol above the reactant
C 0.02 0.05 0.86
C -0.07 1.45 0.74
N -0.18 -0.50 2.07
O -0.16 0.35 3.04
C 0.32 -0.87 -0.27
C -0.58 -0.65 -1.48
C -0.62 -1.77 -2.48
O -1.21 0.37 -1.62
O 1.29 2.06 1.94
H -0.84 1.93 1.33
H 0.22 1.93 -0.18
H 0.78 1.45 2.60
H 0.23 -1.90 0.08
H 1.35 -0.76 -0.63
H -1.15 -1.46 -3.37
H -1.12 -2.63 -2.04
H 0.39 -2.08 -2.74
H 1.08 2.96 2.19

18
product, 21 kcal/mol relative to the reactant
C -0.08 0.19 0.57
C -0.16 1.51 0.37
N -0.45 -0.39 1.84
O -0.30 0.33 2.81
C 0.21 -0.85 -0.46
C -0.73 -0.84 -1.67
C -0.67 -2.07 -2.53
O -1.45 0.10 -1.92
O 1.53 2.71 2.85
H -0.45 2.17 1.17
H 0.02 1.93 -0.61
H 0.96 1.94 2.97
H 0.19 -1.84 -0.01
H 1.22 -0.72 -0.86
H -1.20 -1.90 -3.46
H -1.13 -2.90 -2.00
H 0.37 -2.34 -2.73
H 1.88 2.88 3.73

Changing bonds at start, saddle and product (Å; atoms numbered as listed): C2–O9 1.43, 1.91, 3.24; O4–H12 0.97, 1.52, 2.05; O9–H12 1.84, 1.04, 0.96


COCC(F)=C=O → C=C(F)C(=O)OC ([1,3] shift of a group)

12
reactant, positions in Å
C -0.09 1.67 -0.09
O 0.81 0.75 0.49
C 0.98 -0.41 -0.30
C -0.15 -1.37 -0.06
F -0.31 -2.38 -0.95
C -0.95 -1.30 0.99
O -1.66 -1.20 1.91
H -0.18 2.50 0.61
H -1.08 1.23 -0.25
H 0.30 2.04 -1.04
H 1.93 -0.85 -0.02
H 1.01 -0.17 -1.37

12
transition state, 37 kcal/mol above the reactant
C -0.41 1.62 0.36
O 0.26 0.37 0.61
C 1.14 -0.51 -0.70
C 0.18 -1.51 -0.40
F 0.38 -2.82 -0.57
C -0.68 -0.93 0.52
O -1.66 -1.01 1.19
H 0.22 2.43 0.72
H -1.35 1.59 0.92
H -0.62 1.73 -0.70
H 2.20 -0.75 -0.62
H 0.94 0.31 -1.39

12
product, -40 kcal/mol relative to the reactant
C -1.07 1.69 0.65
O -0.04 0.81 0.19
C 1.90 -0.94 -0.74
C 0.66 -1.33 -0.45
F 0.29 -2.60 -0.58
C -0.44 -0.46 0.04
O -1.56 -0.85 0.25
H -0.60 2.67 0.72
H -1.44 1.37 1.62
H -1.89 1.71 -0.06
H 2.63 -1.65 -1.09
H 2.16 0.09 -0.62

Bond lengths, start to saddle to product (Å; atoms in order): O2–C3 1.41, 1.81, 2.77; O2–C6 2.74, 1.62, 1.34